Computed reactions and their energies (gas phase, electronic energies; reactants and products apart; closed-shell steps only; ±0.03 eV)

reaction, reaction energy (eV)
C#CC(=O)CN.OC(CF)CF >> NCC(=O)/C=C/OC(CF)CF  -1.49
C#CC(=O)CN.OC(CF)CF >> C=C(OC(CF)CF)C(=O)CN  -1.43
FC1C=CON1.OC1=CN(P)O1 >> O=C1ON(P)[C@@H]1[C@H]1C[C@H](F)NO1  -2.33
C/N=C(/C)C#N.CC(Br)C1=CC1 >> C=N[C@@](C)(C#N)C1([C@@H](C)Br)CC1  -1.90
C/N=C(/C)C#N.CC(Br)C1=CC1 >> C=N[C@@](C)(C#N)[C@H]1C[C@@H]1[C@@H](C)Br  -2.13
CCN(P)C(C)/N=C/N >> C/C=N/CN.CCN=P  1.33
CCN(P)C(C)/N=C/N >> CCN1P[C@@H](N)N[C@H]1C  -0.31
CCN(P)C(C)/N=C/N >> C/C=N/CN.C/C=N\P  1.27
CCN(P)C(C)/N=C/N >> C=C.CC(/N=C/N)NP  0.83
CCN(P)C(C)/N=C/N >> C[C@@H]1N[C@H](N)[C@@H](C)N1P  -0.29
CCN(P)C(C)/N=C/N >> N.[C-]#[N+]C(C)N(P)CC  1.04
CC1(C)C([BH2-]Cl)=[N+]1[SiH3] >> B/C(=N\[SiH3])C(C)(C)Cl  0.12
CC1(C)C([BH2-]Cl)=[N+]1[SiH3] >> CC1=[N+]([SiH3])C1(C)[BH2-]Cl  0.54
C[C@@H](O)N1CO[C@@H]1C=O >> C[C@@H](O)N1CO[C@@H]2O[C@@H]21  -0.30
C[C@@H](O)N1CO[C@@H]1C=O >> C=NC(C)O.O=CC=O  0.15
C[C@@H](O)N1CO[C@@H]1C=O >> CC=O.O=CC1NCO1  0.65
CNC(C)(C=O)C[SiH3] >> C=C(C)C=O.CN[SiH3]  0.17
CNC(C)(C=O)C[SiH3] >> CNC1(C)CO[SiH2]C1  -1.49
CNC(C)(C=O)C[SiH3] >> C/C(=C/O)C[SiH3].C=N  1.04
CNC(C)(C=O)C[SiH3] >> CN1[C@@H](O)[C@@]1(C)C[SiH3]  0.78
CNC(C)(C=O)C[SiH3] >> C/N=C(\C)C[SiH3].[C-]#[O+].[H][H]  1.17
CNC(C)(C=O)C[SiH3] >> C/N=C(/C)C[SiH3].[C-]#[O+].[H][H]  1.16
CNC(C)(C=O)C[SiH3] >> C/N=C(/C)C=O.C[SiH3]  0.75
BC=C.COSC(C)F >> BCCC(C)(F)SOC  -1.05